Computed reactant, transition state and product (gas phase, electronic energies; from a machine-learned potential, ±3 kJ/mol)

CCSC(C)=C=C=O → C=C.CC(=S)C=C=O (loss of ethylene)

Start (Å)
C 0.63 -1.99 -1.23
C -0.74 -1.62 -0.68
S -1.20 0.09 -1.02
C -0.35 0.96 0.21
C -0.56 2.45 0.12
C 0.40 0.35 1.14
C 1.14 0.64 2.17
O 1.84 0.71 3.10
H 0.66 -1.85 -2.31
H 1.40 -1.37 -0.78
H 0.85 -3.03 -1.01
H -1.53 -2.22 -1.13
H -0.78 -1.75 0.40
H -1.62 2.68 0.22
H -0.00 2.95 0.90
H -0.23 2.81 -0.85

Saddle point (Å), 188 kJ/mol above the start
C 0.60 -1.89 -0.74
C -0.74 -1.78 -1.14
S -1.61 0.30 -0.85
C -0.46 1.02 0.13
C -0.90 1.90 1.26
C 0.88 0.67 -0.05
C 1.96 1.23 0.42
O 3.01 1.66 0.70
H 1.34 -2.07 -1.52
H 0.96 -0.58 -0.46
H 0.81 -2.36 0.21
H -0.98 -1.79 -2.19
H -1.51 -2.18 -0.49
H -0.14 2.66 1.47
H -1.85 2.39 1.03
H -1.04 1.30 2.16

Product (Å), 38 kJ/mol from the start
C 1.11 -2.94 -1.10
C -0.09 -2.46 -1.42
S -2.10 0.83 -0.72
C -0.89 1.38 0.24
C -1.07 2.55 1.17
C 0.41 0.75 0.24
C 1.38 1.18 1.03
O 2.22 1.57 1.72
H 1.89 -3.07 -1.84
H 0.62 -0.11 -0.38
H 1.35 -3.23 -0.08
H -0.33 -2.18 -2.44
H -0.86 -2.33 -0.69
H -0.37 3.34 0.92
H -2.08 2.94 1.09
H -0.88 2.25 2.20

Changing bonds at start, saddle and product (Å; atoms numbered as listed): C1–H10 1.09, 1.39, 2.96; C2–S3 1.80, 2.27, 3.93; C6–H10 2.77, 1.32, 1.08


COc1cc([N+](=O)[O-])n[nH]1 → COc1cc(ON=O)n[nH]1 ([1,2] shift of a group)

Start (Å)
C 0.33 -0.46 0.08
C -0.53 0.62 0.00
N 0.16 1.71 0.42
N 1.43 1.43 0.77
C 1.51 0.14 0.56
O -1.80 0.78 -0.37
C -2.43 -0.44 -0.78
N 2.74 -0.57 0.82
O 2.73 -1.77 0.60
O 3.70 0.06 1.24
H 0.15 -1.48 -0.17
H -0.18 2.65 0.49
H -1.90 -0.87 -1.62
H -3.43 -0.17 -1.07
H -2.45 -1.14 0.05

Saddle point (Å), 272 kJ/mol above the start
C 0.15 -0.46 0.38
C -0.45 0.52 -0.39
N 0.17 1.69 -0.13
N 1.17 1.56 0.79
C 1.13 0.28 1.06
O -1.45 0.51 -1.27
C -2.04 -0.77 -1.46
N 2.48 -0.36 1.74
O 3.65 -0.15 1.87
O 1.61 -0.08 2.69
H -0.07 -1.51 0.43
H -0.01 2.58 -0.55
H -2.83 -0.63 -2.19
H -2.45 -1.14 -0.52
H -1.30 -1.47 -1.84

Product (Å), -6 kJ/mol from the start
C 0.02 -0.41 0.45
C -0.56 0.53 -0.37
N 0.15 1.67 -0.25
N 1.17 1.56 0.63
C 1.08 0.31 1.04
O -1.61 0.51 -1.21
C -2.26 -0.75 -1.27
N 3.34 -0.16 1.40
O 4.09 -0.48 2.22
O 1.95 -0.18 1.97
H -0.26 -1.43 0.62
H -0.02 2.54 -0.72
H -3.09 -0.62 -1.96
H -2.64 -1.03 -0.29
H -1.58 -1.51 -1.65

Changing bonds at start, saddle and product (Å; atoms numbered as listed): C5–N8 1.45, 1.64, 2.33; C5–O9 2.27, 2.68, 3.33